Loss of ethanol, calculated reaction energy (electronic energies, gas phase; products apart; closed-shell steps only; machine-learned potential, ±0.6 kcal/mol)

reaction energy in kcal/mol
CCOC(=S)CCC(C)=O | CC(=O)CC=C=S.CCO | 38.1
CCOC(=S)CCCO | CCO.S=C1CCCO1 | 8.3
CCCC(=S)OCC | CCC=C=S.CCO | 35.7
CCOC(=S)CCCO | CCO.OCCC=C=S | 35.0
CCOC(=S)CBr | CCO.S=C=CBr | 38.8
CCOC(C)(N)SN | C=C(N)SN.CCO | 18.3
CCOC(C)(N)SN | CC(=N)SN.CCO | 8.8
CCOC(C)(C#CCl)NC | C/N=C(\C)C#CCl.CCO | 13.0
CCOC(C)=S | C=C=S.CCO | 36.6
C=C=NC(CCCl)OCC | C#C/N=C/CCCl.CCO | 31.5